Calculated reaction energies (gas phase, electronic energies; reactants and products apart; closed-shell steps only)

Start: CCN1CC(N)C1
1. C=CN.C=NCC; energy change +45 ± 2 kJ/mol
2. CCN1[CH-]C([NH3+])C1; energy change +325 ± 2 kJ/mol
3. CCN(C)CC=N; energy change -18 ± 2 kJ/mol


Start: C/C=C1/OC(=O)C(O)O1
1. CCC(=O)OC(=O)C=O; energy change -41 ± 2 kJ/mol
2. C/C=C(\O)OC(=O)C=O; energy change +42 ± 2 kJ/mol


Start: FC1=C=COC=C1Cl
1. C#C/C(F)=C(/Cl)C=O; energy change -49 ± 2 kJ/mol
2. FC1=C(Cl)C2OC=C12; energy change +145 ± 3 kJ/mol
3. FC1=C(Cl)COC#C1; energy change +177 ± 2 kJ/mol


Start: C[C@]1(CS)OC[C@H](O)NC1=O
1. C[C@]1(CS)OC[C@H](O)N=C1O; energy change +53 ± 3 kJ/mol
2. CC(CS)(OCC=O)C(=N)O; energy change +100 ± 3 kJ/mol
3. CC(CS)(OCC=O)C(N)=O; energy change +46 ± 3 kJ/mol
4. CC1(CS)OCC=NC1=O.O; energy change +112 ± 3 kJ/mol
5. CC1(CS)OC=CNC1=O.O; energy change +52 ± 3 kJ/mol


Start: C=NC(C)=O.FC1=CCO[C]1
1. CC1=NCC2(OCC=C2F)O1; energy change -315 ± 3 kJ/mol
2. CC(=O)/N=C/C1OCC=C1F; energy change -252 ± 3 kJ/mol
3. C=NC(=O)CC1OCC=C1F; energy change -240 ± 3 kJ/mol


Start: O=C1CCC(Br)ON1
1. OC1=NOC(Br)CC1; energy change +10 ± 2 kJ/mol
2. Br.O=C1CC=CON1; energy change +82 ± 2 kJ/mol
3. OC1=CCC(Br)ON1; energy change +83 ± 2 kJ/mol
4. NOC1(Br)CCC1=O; energy change +119 ± 2 kJ/mol


Start: C=CN(C)CNN
1. C/C=N/C.C=NN; energy change +26 ± 2 kJ/mol
2. C/C=N\C.C=NN; energy change +41 ± 2 kJ/mol
3. CC1NNCN1C; energy change -50 ± 2 kJ/mol
4. C=CNC.C=NN; energy change +45 ± 2 kJ/mol
5. C=C[NH+](C)C[N-]N; energy change +266 ± 2 kJ/mol


Start: C/C(=N\O)OC(C)(Cl)Br
1. Br.C=C(Cl)O/C(C)=N/O; energy change +82 ± 3 kJ/mol
2. C=C(Cl)Br.CC(=O)NO; energy change +44 ± 3 kJ/mol
3. C=C(Br)O/C(C)=N/O.Cl; energy change +78 ± 3 kJ/mol
4. C/C(=[NH+]\[O-])OC(C)(Cl)Br; energy change +63 ± 3 kJ/mol
5. CC(=O)N(O)C(C)(Cl)Br; energy change -41 ± 3 kJ/mol
6. C/C(O)=N\O.C=C(Cl)Br; energy change +66 ± 3 kJ/mol
7. C[C@H](N=O)O[C@](C)(Cl)Br; energy change +66 ± 3 kJ/mol